Computed reactions and their energies (electronic energies, gas phase; reactants and products apart; machine-learned potential)

# C=C(C=O)CP.O=C1[C@@H]2S[C@]12F
  O=C/C(=C/P)CO[C@H]1[C@@H]2S[C@]12F   ΔE = -22 ± 4 kJ/mol
  O=C=C(CP)CO[C@H]1[C@@H]2S[C@]12F   ΔE = -15 ± 4 kJ/mol

* * *

# C#CBr.P
  [CH-]=C([PH3+])Br   ΔE = 78 ± 2 kJ/mol
  PC#CBr.[H][H]   ΔE = 23 ± 1 kJ/mol

* * *

# O=C(O)CC(=O)CCC(=O)[SiH3]
  C=C(O)CCC(=O)[SiH3].O=C=O   ΔE = 25 ± 3 kJ/mol
  O=C(O)CC1=CCC(O)([SiH3])O1   ΔE = 22 ± 3 kJ/mol
  O.O=C=CC(=O)CCC(=O)[SiH3]   ΔE = 128 ± 3 kJ/mol
  CC(=O)CCC(=O)[SiH3].O=C=O   ΔE = -29 ± 3 kJ/mol

* * *

# CN1C[C@@](C)(O)[C@@H]1C#CN
  CNCC(C)(O)C=C=C=N   ΔE = -14 ± 3 kJ/mol
  C=C(O)CN(C)C=C=CN   ΔE = -32 ± 3 kJ/mol
  C=NCC(C)(O)C=C=CN   ΔE = -49 ± 3 kJ/mol
  C/N=C\C#CN.C=C(C)O   ΔE = 38 ± 3 kJ/mol
  CC(=O)CN(C)CC#CN   ΔE = -39 ± 3 kJ/mol
  CC(=O)C(C#CN)N(C)C   ΔE = -39 ± 3 kJ/mol